Loss of carbon monoxide: 7 computed examples (electronic energies, gas phase; products apart; closed-shell steps only)

barrier, reaction energy in kcal/mol
- C=N[SiH](CC)C(=O)Br → C=N[SiH](Br)CC.[C-]#[O+]: 11.2 ± 0.6, -22.6 ± 0.6
- O=C1OC=C2CC2S1 → O=C[C@@]12C[C@@H]1S2.[C-]#[O+]: 53.5 ± 2.1, 13.5 ± 0.6
- C=N/C(C=O)=C(/O)C(C)C → CN=C=C(O)C(C)C.[C-]#[O+]: 58.5 ± 0.7, 24.7 ± 0.7
- CC(C)[C@@H](C)[C@@H](C)OC=O → CC(C)[C@@H](C)[C@@H](C)O.[C-]#[O+]: 72.9 ± 0.4, 13.6 ± 0.4
- CC(=O)C1(N)C=CCC1=C=O → CC(=O)C1(N)C=CC=C1.[C-]#[O+]: 73.0 ± 0.8, -0.5 ± 0.8
- CC(Cl)(CC=O)C(N)N → CC(C)(Cl)C(N)N.[C-]#[O+]: 87.9 ± 0.7, -0.6 ± 0.6
- Cc1cscc1C=O → Cc1ccsc1.[C-]#[O+]: 91.4 ± 0.6, 4.5 ± 0.6